Addition, calculated reaction energy and barrier (gas phase, no zero-point energy; relative to the pair in contact; closed-shell steps only; machine-learned potential)

reaction energy, barrier in kcal/mol
C=[NH2+].O=C=NCB(O)O>>[NH2+]=CC(=O)NCB(O)O  -17.7 ± 0.6  42.7 ± 0.7
C[S-].O=C=NCCc1ccccc1>>CS/C([O-])=N\CCc1ccccc1  -6.8 ± 0.9  4.3 ± 0.9
CCN=C=O.[BH4-]>>[BH3-]O/C=N/CC  -23.9 ± 0.4  21.3 ± 0.4
O=C=NCCCO.O=[N+]=O>>O=C=NCCCO[N+](=O)O  6.6 ± 0.7  50.0 ± 0.7
O=C=NCc1ccncc1.[BH4-]>>[BH3-]O/C=N/Cc1ccncc1  -24.4 ± 0.8  19.0 ± 0.8
C=[NH2+].O=C=NCF>>[NH3+]CC(=O)/N=C/F  -11.2 ± 0.5  58.4 ± 0.5
C=[O+]C.CN=C=O>>CNC(=O)/C=[O+]/C  -5.5 ± 0.5  45.7 ± 0.5
CC#CCN=C=O.CC#[O+]>>CC(=[OH+])C(C)=C=CN=C=O  -17.9 ± 0.7  12.8 ± 0.7
C=[NH2+].CCN=C=O>>C=[NH+]/C(O)=N/CC  7.8 ± 0.5  36.1 ± 0.5
CC(=O)CN=C=O.O=[N+]=O>>C=C(CN=C=O)O[N+](=O)O  33.5 ± 0.7  53.2 ± 0.7
N#CCCN=C=O.[N-]=[N+]=[N-]>>N#CCC/N=C(/[O-])N=[N+]=[N-]  -1.0 ± 0.7  4.8 ± 0.7
CN=C=O.O=N[O-]>>C=NC(=O)N([O-])O  28.1 ± 0.6  53.8 ± 2.1
C=C[O-].O=C=NCCCO>>C=CO/C([O-])=N\CCCO  -2.9 ± 0.7  5.8 ± 0.7